Calculated start, saddle point and product (gas phase, no zero-point energy; machine-learned potential, ±0.5 kcal/mol)

CNC1(C)CNCO1 → C/N=C(\C)CNCO

Start (Å)
C -0.89 -1.60 1.57
N 0.27 -0.85 1.12
C 0.12 -0.19 -0.15
C -0.16 -1.19 -1.26
C 1.38 0.68 -0.43
N 0.88 1.97 -0.88
C -0.37 2.07 -0.15
O -0.96 0.77 -0.17
H -1.02 -2.49 0.96
H -0.71 -1.93 2.59
H -1.81 -1.02 1.55
H 0.52 -0.16 1.81
H -1.16 -1.60 -1.16
H 0.57 -1.99 -1.24
H -0.11 -0.68 -2.22
H 2.04 0.22 -1.16
H 1.93 0.81 0.50
H 0.66 1.91 -1.87
H -0.15 2.36 0.88
H -1.06 2.77 -0.60

Saddle point (Å), 49 kcal/mol above the start
C -0.90 -1.96 1.25
N 0.03 -0.88 0.99
C 0.36 -0.48 -0.20
C -0.02 -1.25 -1.41
C 1.30 0.70 -0.35
N 0.69 1.94 -0.79
C -0.24 2.39 0.29
O -0.94 1.36 0.81
H -0.68 -2.82 0.62
H -0.82 -2.25 2.29
H -1.92 -1.61 1.05
H -0.08 -0.01 1.56
H -1.08 -1.52 -1.40
H 0.56 -2.17 -1.46
H 0.19 -0.67 -2.31
H 2.06 0.39 -1.07
H 1.78 0.89 0.60
H 0.14 1.77 -1.63
H 0.42 2.88 1.03
H -0.86 3.18 -0.17

Product (Å), +7 kcal/mol from the start
C -0.63 -2.17 1.19
N 0.24 -1.01 1.01
C 0.44 -0.60 -0.17
C -0.16 -1.21 -1.41
C 1.32 0.61 -0.37
N 0.62 1.84 -0.71
C -0.13 2.43 0.37
O -1.24 1.68 0.84
H -0.35 -3.00 0.55
H -0.58 -2.50 2.23
H -1.67 -1.90 0.97
H -0.90 0.91 1.31
H -1.23 -1.39 -1.28
H 0.31 -2.17 -1.63
H -0.02 -0.56 -2.28
H 2.04 0.40 -1.17
H 1.88 0.78 0.55
H 0.03 1.73 -1.52
H 0.57 2.61 1.19
H -0.54 3.37 0.03

Bond lengths, start to saddle to product (Å; atoms in order): N2–H12 1.01, 1.05, 2.26; C3–O8 1.45, 2.46, 3.01; O8–H12 2.65, 1.78, 0.96


N=C=NCO.[Br-] → N#CNCO.[Br-] (hydrogen shift, carried by another molecule)

Start (Å)
C 1.11 -0.42 0.65
N 0.88 -0.18 -0.79
C 0.09 0.69 -1.11
N -0.62 1.61 -1.53
O 0.37 -1.50 1.10
H 2.16 -0.67 0.77
H 0.88 0.49 1.21
H -1.61 1.38 -1.39
H -0.57 -1.24 1.04
Br -2.61 -0.18 0.67

Saddle point (Å), 31 kcal/mol above the start
C 1.23 -0.16 0.41
N 0.41 -0.15 -0.76
C -0.14 0.99 -1.06
N -0.72 1.97 -1.38
O 0.85 -1.23 1.28
H 2.28 -0.35 0.16
H 1.18 0.79 0.97
H -1.89 0.06 -0.29
H -0.04 -1.45 0.97
Br -3.07 -0.51 0.31

Product (Å), -11 kcal/mol from the start
C 0.64 -0.07 0.60
N 0.02 0.09 -0.73
C 0.33 1.20 -1.39
N 0.67 2.14 -1.99
O 0.58 -1.39 1.01
H 1.69 0.22 0.52
H 0.13 0.58 1.32
H -0.98 -0.13 -0.67
H -0.37 -1.58 1.13
Br -2.63 -1.08 0.82

Changing bonds at start, saddle and product (Å; atoms numbered as listed): N4–H8 1.02, 2.49, 3.10; N2–H8 2.99, 2.35, 1.03